Substituent effects on [R]N(CCl)C(=O)O (loss of carbon dioxide), computed (gas phase, no zero-point energy; products apart; lowest routes found; machine-learned potential, ±2 kJ/mol)

R = methyl: CN(CCl)C(=O)O → CNCCl.O=C=O

| R | barrier (kJ/mol) | reaction energy (kJ/mol) |
|---|---|---|
| ethyl | 187 | +7 |
| methyl | 188 | +6 |
| phenyl | 189 | -12 |
| H | 198 | +3 |
| fluoromethyl | 200 | +1 |
| difluoromethyl | 202 | -8 |